Calculated reactions, lowest barriers found (gas phase, no zero-point energy; reactants and products apart)

Start: CC1BCCS1.FC1CSC1=S
  C[C@@H]1SCCB1SC(=S)[C@@H](C)F   barrier 48.0 ± 0.8 kcal/mol, energy change -45.5 ± 0.8 kcal/mol
Start: CCOC(N=S)[SiH2]C(C)=N
  C=C1NSNC(OCC)[SiH2]1   barrier 20.9 ± 2.1 kcal/mol, energy change -17.1 ± 2.1 kcal/mol
  CC(=N)[SiH2]/C=N/S.CC=O   barrier 30.1 ± 2.1 kcal/mol, energy change -9.2 ± 2.1 kcal/mol  (loss of acetaldehyde)
  CCO/C(=N/S)[SiH2]C(C)=N   barrier 38.5 ± 2.1 kcal/mol, energy change -25.4 ± 2.1 kcal/mol  ([1,3] hydrogen shift)
  C=C(N)[SiH2]C(N=S)OCC   barrier 65.7 ± 2.1 kcal/mol, energy change -1.4 ± 2.1 kcal/mol  ([1,3] hydrogen shift)
Start: CC(O)(C(=O)S)C(Cl)Cl
  CC(O)(C(O)=S)C(Cl)Cl   barrier 32.7 ± 0.6 kcal/mol, energy change 3.1 ± 0.6 kcal/mol  ([1,3] hydrogen shift)
  CC(Cl)C(=O)C(=O)S.Cl   barrier 64.1 ± 0.7 kcal/mol, energy change 6.5 ± 0.6 kcal/mol  (loss of hydrogen chloride)
  CC(C(=O)S)=C(Cl)Cl.O   barrier 69.5 ± 0.6 kcal/mol, energy change 17.0 ± 0.6 kcal/mol  (loss of water)
  CC(O)C(Cl)Cl.O=C=S   barrier 74.4 ± 0.6 kcal/mol, energy change -8.2 ± 0.6 kcal/mol
  C=C(C(=O)S)C(Cl)Cl.O   barrier 74.6 ± 0.6 kcal/mol, energy change 17.2 ± 0.6 kcal/mol  (loss of water)
Start: CCCOC=C(C)C
  C=CC.CC(C)C=O   barrier 49.4 ± 0.3 kcal/mol, energy change 8.2 ± 0.3 kcal/mol  (loss of propene)
  CCCC(C)(C)C=O   barrier 78.3 ± 2.0 kcal/mol, energy change -16.4 ± 0.3 kcal/mol  ([1,3] shift of a group)